Lowest calculated barriers found (electronic energies, gas phase; reactants and products apart; ±3 kJ/mol)

Reactions of CCC(N)(O)C(C)(C)[SiH3]
1. CCC(=O)C(C)(C)[SiH3].N; energy change 16 kJ/mol   barrier 167 kJ/mol
2. CCC(=N)C(C)(C)[SiH3].O; energy change 44 kJ/mol   barrier 204 kJ/mol
3. C/C=C(/N)C(C)(C)[SiH3].O; energy change 75 kJ/mol   barrier 231 kJ/mol
4. CC(C)[SiH3].CCC(N)=O; energy change -16 kJ/mol   barrier 300 kJ/mol
5. CC.CC(C)([SiH3])C(N)=O; energy change -20 kJ/mol   barrier 320 kJ/mol

Reactions of CNC(O)[SiH3].OCOC(O)=S
1. CN(C(O)=S)C(O)[SiH3].OCO; energy change -31 kJ/mol   barrier 162 kJ/mol
2. CNC(O)[SiH2]O.OCOC=S; energy change -106 kJ/mol   barrier 197 kJ/mol